Computed reactions, easiest found (gas phase, electronic energies; products apart; closed-shell steps only; from a machine-learned potential)

reaction, barrier, reaction energy (kcal/mol)
N#C/C(O)=C\PO -> N=C=C(O)/C=P/O | 43 ± 1 | 23 ± 1
N#C/C(O)=C\PO -> N#CC1(O)CP1O | 44 ± 1 | -1 ± 1
N#C/C(O)=C\PO -> N#CC(=O)C=P.O | 55 ± 1 | 25 ± 1
N#C/C(O)=C\PO -> N=c1o[pH]cc1O | 60 ± 1 | -13 ± 1
N#C/C(O)=C\PO -> N=C1C(O)=CP1O | 75 ± 1 | -1 ± 1
CCC(O)C(Cl)=C(C)C -> C=C.CC(C)/C(Cl)=C/O | 59 ± 1 | 25 ± 1
CCC(O)C(Cl)=C(C)C -> C=C.CC(C)/C(Cl)=C\O | 66 ± 1 | 29 ± 1
CCC(O)C(Cl)=C(C)C -> C=C(C)/C(Cl)=C/CC.O | 66 ± 1 | 11 ± 1
CCC(O)C(Cl)=C(C)C -> C=C(C)/C(Cl)=C\CC.O | 70 ± 1 | 14 ± 1
CCC(O)C(Cl)=C(C)C -> C/C=C/C(Cl)=C(C)C.O | 74 ± 1 | 10 ± 1
CCC(O)C(Cl)=C(C)C -> CC[C@H]1O[C@]1(Cl)C(C)C | 75 ± 1 | 8 ± 1
CCC(O)C(Cl)=C(C)C -> CC(C)=CCl.CCC=O | 83 ± 1 | 14 ± 1
CCC(O)C(Cl)=C(C)C -> CC.CC(C)=C(Cl)C=O | 93 ± 1 | 14 ± 1
C=C/C=C(\N)CC -> C/C=C\C(=N)CC | 30 ± 1 | 0 ± 1
C=C/C=C(\N)CC -> C=C[CH-]/C([NH3+])=C/C | 83 ± 1 | 58 ± 1
C=C/C=C(\N)CC -> C/C=C/C1(N)CC1 | 91 ± 1 | 14 ± 1
S=NC1NS1 -> C1=NSSN1 | 12 ± 2 | -45 ± 2
S=NC1NS1 -> S=N/C=[NH+]/[S-] | 13 ± 2 | -14 ± 2
S=NC1NS1 -> C1=NSNS1 | 27 ± 2 | -41 ± 2
S=NC1NS1 -> N=C[N+](=S)[S-] | 35 ± 2 | -23 ± 2
S=NC1NS1 -> N1SN2SC12 | 37 ± 2 | 0 ± 2